Calculated reactions, lowest barriers found (gas phase, electronic energies; reactants and products apart; closed-shell steps only; machine-learned potential)

reaction, barrier, reaction energy (kcal/mol)
C#C/C(N)=C(/C)C=C >> CC1=CCC=C=C1N  35 ± 1  +7 ± 1
C#C/C(N)=C(/C)C=C >> C=C=C(C)C(N)=C=C  54 ± 1  +15 ± 1
C#C/C(N)=C(/C)C=C >> C#CC(=N)/C(C)=C/C  82 ± 1  -2 ± 1
CC(=S)N(N)S.NC#CC(N)O >> C[C@](S)(C(=C=N)[C@@H](N)O)N(N)S  26 ± 1  -23 ± 1
CC(=S)N(N)S.NC#CC(N)O >> CC(S)(C(N)=C=C(N)O)N(N)S  36 ± 1  -19 ± 1
CC(=S)N(N)S.NC#CC(N)O >> COC(N)C#CN.NN(S)C=S  97 ± 1  +12 ± 1
O/N=C1\NOP1.OCC1=NOO1 >> N=C(NO)[PH](=O)OCC1=NOO1  29 ± 2  -91 ± 1
C=C1C=C(C)CON1 >> CC1=CC(=N)COC1  50 ± 2  -36 ± 1
C=C1C=C(C)CON1 >> CC1=CC(C)=NOC1  58 ± 1  -11 ± 1
C=C1C=C(C)CON1 >> C=O.CC1=CC(=N)C1  82 ± 1  +2 ± 1
C=C1C=C(C)CON1 >> C=C1C=C(C)NOC1  84 ± 1  -1 ± 1